Calculated reaction energies (gas phase, electronic energies; relative to separate molecules; ±2 kcal/mol)

product, reaction energy (kcal/mol)

From CNSN=S.O/N=C(\F)Cl
CNSN(S)C(F)(Cl)N=O	-7.6  (addition)